Computed reactions and their energies (gas phase, electronic energies; products apart; ±0.6 kcal/mol)

reaction, reaction energy (kcal/mol)
C=NC[C@@]1(C(C)=S)C[C@H]1O>>C=NC/C(CC=O)=C(/C)S  -11.1
C=NC[C@@]1(C(C)=S)C[C@H]1O>>C=NCC1=C(C)SC(O)C1  -23.3
C=NC[C@@]1(C(C)=S)C[C@H]1O>>C=NC/C(C(=C)O)=C(\C)S  -7.5
C=NC[C@@]1(C(C)=S)C[C@H]1O>>C=NC/C(=C\CO)C(C)=S  -6.8
C=NC[C@@]1(C(C)=S)C[C@H]1O>>C=NCC(C)(C=O)C(C)=S  -13.5
C=CC(C)(NC)C(=C)S>>CN[C@@]1(C)C(=S)C[C@@H]1C  -4.7
C=CC(C)(NC)C(=C)S>>C=C1S[C@@H](C)[C@]1(C)NC  -8.9
C=CC(C)(NC)C(=C)S>>C=C1SCCC1(C)NC  -21.6
C=CC(C)(NC)C(=C)S>>C#C.CN/C(C)=C(/C)S  +33.1
C=CC(C)(NC)C(=C)S>>C=C(S)[C@@]1(C)[C@H](C)N1C  +6.4
BO/C=[N+](/C)[BH-]1CCC1>>BOCN(C)B1CCC1  -32.4